Calculated reactions (gas phase, electronic energies; relative to separate molecules; closed-shell steps only; from a machine-learned potential, ±1.1 kcal/mol)

reaction, barrier (kcal/mol)
C=C(N)CSC.N=C(N)C(=O)F >> CSCC(=N)CC(N)(N)C(=O)F  29.9
C=C(N)CSC.N=C(N)C(=O)F >> C=C(CSC)NC(O)(F)C(=N)N  34.4
COC([O-])(/C=C/c1ccc(C(F)(F)F)cc1)OC >> COC.O=C([O-])/C=C/c1ccc(C(F)(F)F)cc1  61.4
COC([O-])(/C=C/c1ccc(C(F)(F)F)cc1)OC >> COC(=O)/C=C/c1ccc(C(F)(F)F)cc1.[CH2-]O  72.4